Computed reactions and their energies (electronic energies, gas phase; reactants and products apart; ±0.02 eV)

From Clc1ccccc1.O=COO

| product | reaction energy (eV) | kind |
|---|---|---|
| ClC1=CC=C[C@@H]2O[C@H]12.O=CO | -0.82 |  |
| Cl[C@@]12C=CC=C[C@@H]1O2.O=CO | -0.87 |  |

From O=COO.c1ccccc1

| product | reaction energy (eV) | kind |
|---|---|---|
| C1=C[C@@H]2O[C@@H]2C=C1.O=CO | -0.81 |  |
| OO[C@@H]1O[C@H]2C=C[C@@H]1C=C2 | 1.49 | [4+2] cycloaddition |
| O=C(OO)C1C=CCC=C1 | 0.30 | addition |